Calculated relative energies of isomers, kcal/mol (electronic energies, gas phase; best shapes found)

CC(C)=[SH+] < CC1C[SH+]1 < CCC=[SH+] < C[CH+]CS
0.0, 6.1 ± 0.3, 9.6 ± 0.3, 36.3 ± 0.3

---

C=CC(S)=C=C=COC < C/C=C1\SC1=C=COC < C#CC1=C(C(C)OC)S1 < CCC1=C(C#COC)S1
0.0, 5.7 ± 0.6, 24.4 ± 0.7, 26.9 ± 0.7